Computed reactions, easiest found (electronic energies, gas phase; products apart; ±3 kJ/mol)

product, reaction energy, barrier (kJ/mol)

Start: CC(=C=C(O)N[SiH3])CO
C/C(=C/C(=O)N[SiH3])CO	-176	119  ([1,3] hydrogen shift)
CC(=C=C=O)CO.N[SiH3]	51	185
C/C(=C/C(O)=N/[SiH3])CO	-109	197  ([1,3] hydrogen shift)
C=O.CC#CC(O)N[SiH3]	102	217  (loss of formaldehyde)
C/C(=C\[C-](O)[NH+]=[SiH2])CO	12	224  ([1,4] hydrogen shift)